Computed reactions and their energies (gas phase, no zero-point energy; relative to separate molecules; ±0.8 kcal/mol)

reactant: CC(=O)NN.FC(=S)OCCl
product: CC(=O)N[NH2+]C(F)([S-])OCCl
reaction energy: -0.3 kcal/mol

reactant: CC(=O)NN.FC(=S)OCCl
product: CC(=O)N(N)C(F)(S)OCCl
reaction energy: -5.1 kcal/mol

reactant: CC(=O)NN.FC(=S)OCCl
product: C/C(=N/N)OC(F)(S)OCCl
reaction energy: 3.9 kcal/mol